Calculated reaction energies (gas phase, electronic energies; products in contact; ±0.09 eV)

**OOC1(F)CC1=S**
1. O=C(F)CC#[S+].[OH-]; energy change -0.66 eV  (loss of hydroxide)